Calculated reaction energies (electronic energies, gas phase; reactants and products apart; closed-shell steps only; ±0.03 eV)

COC(O)(F)C#CON

| product | reaction energy (eV) | kind |
|---|---|---|
| COC(=O)C#CON.F | -0.24 | loss of hydrogen fluoride |
| CO.NOC#CC(=O)F | +0.22 | loss of methanol |
| C=O.NOC=C=C(O)F | +0.50 | loss of formaldehyde |
| NOC1=CC(O)(F)OC1 | -2.20 |  |

---

O=C1SNNC1F

| product | reaction energy (eV) | kind |
|---|---|---|
| F.O=c1cn[nH]s1 | -0.24 | loss of hydrogen fluoride |
| O=C1C(F)N[NH+]1[S-] | +1.64 | [1,2] shift of a group |
| N=C/C([O-])=S(#[NH+])\F | +0.95 |  |
| OC1=C(F)NNS1 | +1.15 | [1,3] hydrogen shift |
| O=C=C(F)NNS | +1.88 |  |

---

CB/C=C(/N)O.C[C@H]1[SiH2][C@@H]1C

| product | reaction energy (eV) | kind |
|---|---|---|
| C[BH-]1C(C(=[NH2+])O)[SiH2]C(C)C1C | -1.21 |  |
| CB/C=C(\O)[C@H](C)[C@@H](C)[SiH2]N | -2.07 |  |
| CB[C@H]([C@H](N)O)[SiH]1[C@H](C)[C@H]1C | -0.53 | addition |
| CB/C=C(\O)N[SiH]1[C@H](C)[C@H]1C.[H][H] | -0.35 |  |